Easiest reactions found, calculated (gas phase, electronic energies; products apart, ions in contact; closed-shell steps only)

CO[C@@](C)(Cl)[C@@]1(N)CON1
* C=O.COC(C)(Cl)C(=N)N, energy change -140 ± 3 kJ/mol, activation energy 171 ± 9 kJ/mol
* COC(C)(Cl)C(=N)CON, energy change -23 ± 3 kJ/mol, activation energy 194 ± 9 kJ/mol
* COC1(C)CO[NH+]=C1N.[Cl-], energy change -41 ± 3 kJ/mol, activation energy 208 ± 3 kJ/mol
* COC(C)(Cl)C1=CON1.N, energy change 94 ± 3 kJ/mol, activation energy 316 ± 3 kJ/mol


CCC(C)(CN)C(C)(C)P
* CC(C)=P.CCC(C)CN, energy change 57 ± 3 kJ/mol, activation energy 331 ± 3 kJ/mol
* C=C(CC)CN.CC(C)P, energy change 69 ± 3 kJ/mol, activation energy 423 ± 3 kJ/mol
* CCC(C)(C)C(C)(P)CN, energy change 2 ± 3 kJ/mol, activation energy 468 ± 9 kJ/mol


CNC(=O)C(CN)=C(C)C
* CNC(C)(C)C(=C=O)CN, energy change 111 ± 3 kJ/mol, activation energy 242 ± 3 kJ/mol
* CNC1(O)NCC1=C(C)C, energy change 127 ± 3 kJ/mol, activation energy 261 ± 3 kJ/mol
* CC(C)=CCN.CN=C=O, energy change 91 ± 3 kJ/mol, activation energy 308 ± 3 kJ/mol
* CNC(=O)C1(C(C)C)CN1, energy change 38 ± 3 kJ/mol, activation energy 338 ± 3 kJ/mol
* C=N.CNC(=O)C=C(C)C, energy change 97 ± 3 kJ/mol, activation energy 432 ± 3 kJ/mol


CC(N)(O)OCCCON
* CC(N)=O.NOCCCO, energy change -5 ± 3 kJ/mol, activation energy 146 ± 3 kJ/mol
* CC(=O)OCCCON.N, energy change -24 ± 3 kJ/mol, activation energy 164 ± 3 kJ/mol
* CC(=N)OCCCON.O, energy change 25 ± 3 kJ/mol, activation energy 206 ± 3 kJ/mol
* CC(=N)O.NOCCCO, energy change 39 ± 3 kJ/mol, activation energy 214 ± 3 kJ/mol
* C=C(N)O.NOCCCO, energy change 94 ± 3 kJ/mol, activation energy 260 ± 3 kJ/mol
* C.NOCCCOC(N)=O, energy change -50 ± 3 kJ/mol, activation energy 303 ± 3 kJ/mol
* CC(N)(O)OCCC=O.N, energy change -147 ± 3 kJ/mol, activation energy 328 ± 3 kJ/mol


C[SiH2]C(Br)(CO)CC(C)C
* Br.C[SiH2]/C(=C/O)CC(C)C, energy change 53 ± 3 kJ/mol, activation energy 195 ± 3 kJ/mol
* C=C(Br)CC(C)C.C[SiH2]O, energy change -45 ± 3 kJ/mol, activation energy 196 ± 3 kJ/mol
* C[C@@H]1C[Si@@H](C)[C@](Br)(CO)C1.[H][H], energy change 37 ± 3 kJ/mol, activation energy 332 ± 3 kJ/mol
* C=O.C[SiH2]C(Br)CC(C)C, energy change 79 ± 3 kJ/mol, activation energy 393 ± 3 kJ/mol


C=NC(C)(C)[SiH2]C(C)=S
* C=C1[SiH2]C(C)(C)NCS1, energy change -58 ± 3 kJ/mol, activation energy 120 ± 3 kJ/mol
* CC(=[SiH2])SCN=C(C)C, energy change 84 ± 3 kJ/mol, activation energy 140 ± 3 kJ/mol
* C=NC(C)(C)[Si@@H]1S[C@@H]1C, energy change -73 ± 3 kJ/mol, activation energy 224 ± 3 kJ/mol
* C=NC(C)(C)/[SiH]=C(\C)S, energy change 94 ± 3 kJ/mol, activation energy 226 ± 3 kJ/mol
* C=C(C)[SiH2]C(C)=S.C=N, energy change 86 ± 3 kJ/mol, activation energy 295 ± 3 kJ/mol
* C=N[SiH](C(C)=S)C(C)C, energy change -90 ± 3 kJ/mol, activation energy 306 ± 3 kJ/mol


CN[C@@H](N)[C@H](CO)SC
* C/N=C/C(CO)SC.N, energy change 41 ± 3 kJ/mol, activation energy 236 ± 3 kJ/mol
* CN.CSC(C=N)CO, energy change 81 ± 3 kJ/mol, activation energy 243 ± 3 kJ/mol
* CNC=N.C[SH+][CH-]CO, energy change 283 ± 3 kJ/mol, activation energy 296 ± 3 kJ/mol


CC1CCN=C1NO
* CC1CCN/C1=N/O, energy change -18 ± 2 kJ/mol, activation energy 223 ± 2 kJ/mol
* C[C@@H]1[C@H]2CN[C@@]12NO, energy change 186 ± 2 kJ/mol, activation energy 398 ± 3 kJ/mol